Loss of hydrogen chloride, calculated barrier and reaction energy (gas phase, electronic energies; products apart; closed-shell steps only; from a machine-learned potential)

(barrier, reaction energy; kJ/mol)
- CCC(N)(N)C(N)(S)Cl → CCC(N)(N)C(N)=S.Cl: 43 ± 3, -13 ± 3
- Cl[C@H]1C[C@@]2(CN1)CN2 → C1=NCC2(C1)CN2.Cl: 88 ± 2, 61 ± 2
- Cl[C@H]1C[C@@]2(CN1)CN2 → C1=CC2(CN1)CN2.Cl: 121 ± 2, 85 ± 2
- CCSC1(Cl)NN1C → CCSC1=NN1C.Cl: 137 ± 2, 86 ± 2
- CC(O)(Cl)B(N)O → C=C(O)B(N)O.Cl: 138 ± 2, 72 ± 2
- S=NCCl → C#[N+][S-].Cl: 141 ± 8, 10 ± 8
- C[C@H]1CC(C)(C)O[C@]1(F)Cl → CC1=C(F)OC(C)(C)C1.Cl: 154 ± 3, 98 ± 3
- CC/C(=N\CCl)C(P)S → C=N/C(=C/C)C(P)S.Cl: 177 ± 3, 80 ± 3
- C=C(C)OC(C)(Cl)C=O → C=C(C)OC(=C)C=O.Cl: 178 ± 3, 69 ± 3
- CC(F)C(C)(C)Cl → C=C(C)C(C)F.Cl: 231 ± 2, 90 ± 2
- C[C@]12CSCN1[C@H](C(=O)Cl)O2 → CC12CSCN1C(=C=O)O2.Cl: 232 ± 3, 196 ± 3
- OC(O)C1C=CP1Cl → Cl.OC(O)C1=CC=P1: 283 ± 2, 258 ± 2
- C=NC(OCCC)C(=C)Cl → C#CC(N=C)OCCC.Cl: 333 ± 3, 146 ± 3